Addition, calculated barrier and reaction energy (gas phase, electronic energies; relative to separate molecules; closed-shell steps only; from a machine-learned potential, ±0.8 kcal/mol)

barrier, reaction energy in kcal/mol
- F[C@H]1[C@H]2O[C]N12.[SiH3]C1CCO1 → F[C@H]1[C@H]2O[C@@H]([SiH2][C@H]3CCO3)N12: 4.1, -64.6
- C#Cc1coc(Cl)n1.N=NC(O)=S → O/C([S-])=N\NC=C=C1C=[O+]C(Cl)=N1: 19.8, 17.0
- C=CNC(C)=N.O=C1CCCN1 → C=CNC(C)(N)OC1=NCCC1: 22.4, 5.0
- C=C=NC(=C)F.NSC(O)C=O → C=C(/N=C(\C)F)OC(C=O)SN: 25.3, -34.1
- N=N[SiH2]C=O.OC1C=CS1 → N=N[SiH2][C@H](O)[C@H]1C=C(O)S1: 30.8, -27.8
- CC1=NCC1S.COC=C(N)N → C=C1C(S)CN1C(N)(N)COC: 31.5, -15.3
- C/C=C/C(N)P.C=C1CC1(O)F → C=C[C@H]([C@@H](N)P)[C@]1(C)C[C@@]1(O)F: 34.0, -37.1
- C=CC(O)PO.COC(C)=S → C=C[C@H](O[C@](C)(S)OC)PO: 35.8, 0.0
- C=C(N)OCO.C=NCCCCl → CC(N)(C/N=C/CCCl)OCO: 37.8, -27.3
- FC1NNSS1.OCC1=C(O)C1 → OC[C@]1(N2NSS[C@@H]2F)C[C@@H]1O: 44.1, -42.1
- C/C=N/OC.CC1C=C(F)N1 → CCN(OC)[C@H]1C(F)=N[C@H]1C: 46.0, -19.8
- CC(C)=CF.Oc1cnsc1 → CC(C)(CF)Oc1cnsc1: 48.2, -15.3
- CNS.COCC#N → COCC(=N)N(C)S: 49.0, -12.2
- CNSN=C=O.OC1=NNC1 → CNS/N=C(/O)N1NC=C1O: 49.4, 8.0
- C/C(N)=C/Cl.CC(C)=CCF → C/C(=C/Cl)NC(CF)C(C)C: 63.8, -16.2